Lowest calculated barriers found (gas phase, no zero-point energy; reactants and products apart)

Reactant: C/C=C(\O)SS.CC(C)c1cocn1
Product: C/C=C(\OC1(C(C)C)COC=N1)SS
Barrier: 43 ± 1 kcal/mol
Reaction energy: -2 ± 1 kcal/mol


Reactant: CC=C=C(O)C(C)(C)C
Product: C/C=C\C(=O)C(C)(C)C
Barrier: 48 ± 1 kcal/mol
Reaction energy: -23 ± 1 kcal/mol

Reactant: CC=C=C(O)C(C)(C)C
Product: C/C=C/C1(O)CC1(C)C
Barrier: 54 ± 1 kcal/mol
Reaction energy: -3 ± 1 kcal/mol

Reactant: CC=C=C(O)C(C)(C)C
Product: C=CC#CC(C)(C)C.O
Barrier: 74 ± 1 kcal/mol
Reaction energy: 13 ± 1 kcal/mol

Reactant: CC=C=C(O)C(C)(C)C
Product: C.C#CC(=O)C(C)(C)C
Barrier: 81 ± 1 kcal/mol
Reaction energy: 13 ± 1 kcal/mol

Reactant: CC=C=C(O)C(C)(C)C
Product: CC1C(O)=C1C(C)(C)C
Barrier: 86 ± 2 kcal/mol
Reaction energy: 19 ± 1 kcal/mol

Reactant: CC=C=C(O)C(C)(C)C
Product: CC(C)C.CC=C=C=O
Barrier: 94 ± 1 kcal/mol
Reaction energy: 18 ± 1 kcal/mol


Reactant: CC#COCN=O
Product: C=NOC(C)=C=O
Barrier: 25 ± 1 kcal/mol
Reaction energy: -36 ± 1 kcal/mol

Reactant: CC#COCN=O
Product: CC(=C=O)N1CO1
Barrier: 55 ± 1 kcal/mol
Reaction energy: -28 ± 1 kcal/mol

Reactant: CC#COCN=O
Product: C/C=C1/OC=[N+]1[O-]
Barrier: 59 ± 1 kcal/mol
Reaction energy: -17 ± 1 kcal/mol

Reactant: CC#COCN=O
Product: C/C=C1/OC=NO1
Barrier: 60 ± 2 kcal/mol
Reaction energy: -60 ± 1 kcal/mol

Reactant: CC#COCN=O
Product: CC#CO/C=N/O
Barrier: 62 ± 1 kcal/mol
Reaction energy: -16 ± 1 kcal/mol


Reactant: CCC(=C=NC)CN=N
Product: C=C(/C=N/C)CC.N#N
Barrier: 14 ± 1 kcal/mol
Reaction energy: -65 ± 1 kcal/mol

Reactant: CCC(=C=NC)CN=N
Product: CCC1=C([N-]C)[NH+]=NC1
Barrier: 19 ± 1 kcal/mol
Reaction energy: 6 ± 2 kcal/mol

Reactant: CCC(=C=NC)CN=N
Product: CCC(=C=NC)/C=N/N
Barrier: 62 ± 1 kcal/mol
Reaction energy: -10 ± 1 kcal/mol


Reactant: FC(=C=S)C1C=C1F
Product: FC1=CC(=S)C(F)=C1
Barrier: 24 ± 2 kcal/mol
Reaction energy: -68 ± 1 kcal/mol

Reactant: FC(=C=S)C1C=C1F
Product: FC1=CC=C(F)C1=S
Barrier: 28 ± 1 kcal/mol
Reaction energy: -63 ± 1 kcal/mol

Reactant: FC(=C=S)C1C=C1F
Product: F[C@]12C(=S)[C@]3(F)[C@H]1[C@H]23
Barrier: 35 ± 1 kcal/mol
Reaction energy: 0 ± 1 kcal/mol

Reactant: FC(=C=S)C1C=C1F
Product: FC#CSC1C=C1F
Barrier: 37 ± 1 kcal/mol
Reaction energy: 24 ± 1 kcal/mol

Reactant: FC(=C=S)C1C=C1F
Product: C#C/C=C(/F)[C]SF
Barrier: 38 ± 1 kcal/mol
Reaction energy: -10 ± 1 kcal/mol

Reactant: FC(=C=S)C1C=C1F
Product: FC(F)=CC=C=C=S
Barrier: 71 ± 2 kcal/mol
Reaction energy: -43 ± 1 kcal/mol


Reactant: CO[C@@]1(C)CP(N)[C@H](C)N1
Product: CC1=NC(C)P(N)C1.CO
Barrier: 49 ± 1 kcal/mol
Reaction energy: 11 ± 1 kcal/mol

Reactant: CO[C@@]1(C)CP(N)[C@H](C)N1
Product: CC1=CP(N)C(C)N1.CO
Barrier: 51 ± 1 kcal/mol
Reaction energy: 14 ± 1 kcal/mol

Reactant: CO[C@@]1(C)CP(N)[C@H](C)N1
Product: COC1(C)CP=C(C)N1.N
Barrier: 62 ± 1 kcal/mol
Reaction energy: 18 ± 1 kcal/mol

Reactant: CO[C@@]1(C)CP(N)[C@H](C)N1
Product: CNC(C)P(N)CC(C)=O
Barrier: 69 ± 1 kcal/mol
Reaction energy: 2 ± 1 kcal/mol

Reactant: CO[C@@]1(C)CP(N)[C@H](C)N1
Product: C=C(CP(N)C(C)N)OC
Barrier: 71 ± 1 kcal/mol
Reaction energy: 18 ± 1 kcal/mol

Reactant: CO[C@@]1(C)CP(N)[C@H](C)N1
Product: C.COC1(C)CP(N)C=N1
Barrier: 83 ± 2 kcal/mol
Reaction energy: 16 ± 1 kcal/mol

Reactant: CO[C@@]1(C)CP(N)[C@H](C)N1
Product: COC(C)(C)NC(C)P=N
Barrier: 89 ± 1 kcal/mol
Reaction energy: 27 ± 1 kcal/mol

Reactant: CO[C@@]1(C)CP(N)[C@H](C)N1
Product: C.COC1=NC(C)P(N)C1
Barrier: 90 ± 1 kcal/mol
Reaction energy: 5 ± 1 kcal/mol